Calculated reactions (gas phase, electronic energies; relative to separate molecules; ±0.4 kcal/mol)

Reactant: BC.N#CF
Product: CB/N=C\F
Barrier: 2.3 kcal/mol

Reactant: BC.N#CF
Product: B/N=C(/C)F
Barrier: 11.5 kcal/mol